Easiest reactions found, calculated (gas phase, no zero-point energy; relative to separate molecules; products apart, ions in contact; machine-learned potential, ±0.4 kcal/mol)

product, barrier, reaction energy (kcal/mol)

CC[C@@]1(CO)C=C[C@@]1(C)O
CC/C(=C\C=C(/C)O)CO	30.6	-15.5  (ring opening)
CC/C(=C/C=C(/C)O)CO	38.0	-15.7  (ring opening)
C=C.CC1(O)CC=C1CO	59.4	24.0  (loss of ethylene)
CC[C@@]12CO[C@@H]1C[C@@]2(C)O	66.3	3.9
CC[C@@]1(CO)C[C@H]2O[C@]21C	72.0	6.3
CC[C@@]12CO[C@@H](C1)[C@@]2(C)O	73.0	-6.4
Br.CC(N)=O
CC(N)(O)Br	8.6	2.0  (addition)
CC(=[NH2+])O.[Br-]	42.1	-10.5
Br.C.N=C=O	57.8	13.4  (loss of methane)